Easiest reactions found, calculated (gas phase, electronic energies; products apart; closed-shell steps only)

product, barrier, reaction energy (kJ/mol)

From CC#C[C@@H](S)[C@](N)(S)[SiH2]N=O
CC#C[C@@H](S)[C@]([NH3+])([S-])[SiH2]N=O	117 ± 9	48 ± 9
CC=C=CS.NC(=S)[SiH2]N=O	161 ± 9	21 ± 9
CC=C=CS.N=C(S)[SiH2]N=O	192 ± 9	86 ± 9
CC#CC(S)/C(N)=[SiH]/N=O.S	213 ± 9	130 ± 9
CC1SC(N)([SiH2]N=O)C2[SH+][C-]12	234 ± 9	118 ± 9
C/C=C1/S[C@H]1[C@](N)(S)[SiH2]N=O	242 ± 9	-30 ± 9

From CCC(C)(CC(C)=N)C(C)C
C.CCC(C)(CC#N)C(C)C	412 ± 3	1 ± 3
C=C(CC)C(C)C.CC(C)=N	422 ± 3	78 ± 3
CC(C)=N.CCC(C)=C(C)C	429 ± 3	73 ± 3
C=C(CC(C)=N)C(C)C.CC	463 ± 3	74 ± 3